Isomers, calculated energies in kcal/mol (gas phase, electronic energies; best shapes found; ±0.6 kcal/mol)

isomer,energy
C=CC(=O)/C(F)=N\C,0.0
C=NC1(F)CCC1=O,2.9
C=C/C(O)=C(\F)N=C,4.2
C=C/C([O-])=C(\F)[NH+]=C,20.0
C=C=C(O)/C(F)=N\C,22.9
C/N=C(/F)C1=CCO1,23.8
C=N[C@]1(F)C(=O)[C@@H]1C,28.3
C[NH+]1C=CC([O-])=C1F,37.3